Computed reactions, easiest found (gas phase, electronic energies; relative to separate molecules; products apart, ions in contact; machine-learned potential)

C=C1CCNC(=O)O1
* C=C1CCN=C(O)O1, barrier 47.6 ± 0.6 kcal/mol, ΔE +12.7 ± 0.6 kcal/mol  ([1,3] hydrogen shift)
* CC(=O)CCN=C=O, barrier 64.5 ± 0.6 kcal/mol, ΔE -0.5 ± 0.6 kcal/mol
* O=C1CCNC(=O)C1, barrier 65.5 ± 0.6 kcal/mol, ΔE -10.0 ± 0.6 kcal/mol  ([1,3] shift of a group)
* C=C(O)CCN=C=O, barrier 70.5 ± 0.6 kcal/mol, ΔE +11.8 ± 0.6 kcal/mol
* C#CCCNC(=O)O, barrier 79.6 ± 0.6 kcal/mol, ΔE +17.8 ± 0.6 kcal/mol
* C1C[C@@]23CO[C@]2(N1)O3, barrier 96.5 ± 0.6 kcal/mol, ΔE +75.0 ± 0.6 kcal/mol
* C=NC(=O)OC(=C)C, barrier 115.1 ± 0.6 kcal/mol, ΔE +24.3 ± 0.6 kcal/mol
C/C=C\N(N)C(C)(C)O
* CC(C)=O.CC/C=N/N, barrier 38.9 ± 0.6 kcal/mol, ΔE +0.3 ± 0.6 kcal/mol  (loss of acetone)
* C=C(C)O.CC/C=N/N, barrier 44.4 ± 0.7 kcal/mol, ΔE +11.3 ± 0.6 kcal/mol
* C=C(C)O.CC/C=N\N, barrier 56.6 ± 0.6 kcal/mol, ΔE +12.3 ± 0.6 kcal/mol
* C.C/C=C\N(N)C(C)=O, barrier 78.1 ± 0.6 kcal/mol, ΔE -4.6 ± 0.6 kcal/mol  (loss of methane)
* CCC1NN1C(C)(C)O, barrier 83.4 ± 0.6 kcal/mol, ΔE -1.4 ± 0.6 kcal/mol
O=C1CC2NP12.S=C=CS
* O[C@@]1(C(=S)C=S)C[C@@H]2NP21, barrier 22.0 ± 0.8 kcal/mol, ΔE -22.0 ± 0.7 kcal/mol  (addition)
* O[C@@]1(SC=C=S)C[C@@H]2NP21, barrier 29.5 ± 0.7 kcal/mol, ΔE -14.7 ± 0.7 kcal/mol  (addition)
* O=CCC1[NH+]=P1.S=C=C[S-], barrier 34.1 ± 2.1 kcal/mol, ΔE +21.3 ± 2.1 kcal/mol
* S=C(CS)OC1=CC2NP12, barrier 44.0 ± 0.7 kcal/mol, ΔE -8.0 ± 0.7 kcal/mol  (addition)
* CC1NP1C(=O)SC=C=S, barrier 46.7 ± 0.8 kcal/mol, ΔE -26.5 ± 0.7 kcal/mol
BC/C=N\CC.C=C=C=CC=O
* C=C=C(BC/C=N\CC)CC=O, barrier 1.9 ± 0.9 kcal/mol, ΔE -45.5 ± 0.9 kcal/mol  (addition)
* CC/N=C\CBCC#CCC=O, barrier 30.9 ± 0.9 kcal/mol, ΔE -41.3 ± 0.9 kcal/mol  (addition)
C#CC1=NOCC=C1C
* C#C/C(N=O)=C(\C)C=C, barrier 32.3 ± 0.6 kcal/mol, ΔE +17.7 ± 0.6 kcal/mol  (ring opening)
* C#CC1=C(C)C=CON1, barrier 48.1 ± 0.6 kcal/mol, ΔE +6.8 ± 0.6 kcal/mol  ([1,5] hydrogen shift)
* C#CC1=C(C)CC2ON12, barrier 65.3 ± 0.6 kcal/mol, ΔE +9.0 ± 0.6 kcal/mol
CC[C@@H](N)[C@](C)(N)O
* CCC(N)C(C)=O.N, barrier 45.4 ± 0.6 kcal/mol, ΔE +9.3 ± 0.6 kcal/mol  (loss of ammonia)
* CCC(N)C(C)=N.O, barrier 52.3 ± 0.6 kcal/mol, ΔE +13.8 ± 0.6 kcal/mol  (loss of water)